Computed barriers and reaction energies (gas phase, no zero-point energy; relative to separate molecules; closed-shell steps only; from a machine-learned potential, ±0.02 eV)

reactant: N[OH:3].OCC/[CH:1]=[CH:2]\O
product: N[O:3][CH:2](O)[CH2:1]CCO
bonds: broken O3-H4; formed C1-H4, C2-O3
barrier: 2.16 eV
reaction energy: -0.87 eV